Isomers, calculated energies in kcal/mol (gas phase, electronic energies; best shapes found; ±0.6 kcal/mol)

CC1(F)COC(=O)C1  0.0
CC1(F)COCC1=O  25.0
C[C@]1(F)CO[C@H]1C=O  44.2
C[C@]1(F)CO[C@]12CO2  59.6

---

C=CC([SiH3])/C(C)=N/N  0.0
C/C(=N\N)C1([SiH3])CC1  5.3
C=C/C([SiH3])=C(/C)NN  8.4